Isomers, calculated energies in kJ/mol (gas phase, electronic energies; best shapes found; from a machine-learned potential)

isomer,energy
C=C(OC)C(=S)P(C)C,0
C=C(OC)C(=S)CPC,24 ± 3
C=C(OC)C1(S)CP1C,25 ± 3
CO[C@@]1(C)S[C@@]12CP2C,34 ± 3

---

isomer,energy
CC#CC(O)C(=O)CCOC,0
CC#C/C(O)=C(\O)CCOC,27 ± 2
COCCC1OC(C)=C=C1O,70 ± 2

---

isomer,energy
C/N=C(\C)CPBr,0
CN1PCC1(C)Br,46 ± 2
C=C(Br)CPNC,75 ± 2
C[C-]1C[PH](Br)=[N+]1C,89 ± 3

---

isomer,energy
CCCC1CC(=O)CO1,0
CCC/C=C/C(=O)CO,27 ± 2
C=C(CC)CC(=O)CO,35 ± 2
O=C(CO)CC1CCC1,56 ± 2
OC/C(O)=C/C1CCC1,109 ± 2
O/C=C(/O)CC1CCC1,117 ± 2
OC1(CC2CCC2)CO1,143 ± 2

---

isomer,energy
C[C@@H]1NCC[C@]1(C)O,0
CCNC(C)C(C)=O,19 ± 2
CCNCCC(C)=O,22 ± 2
CCNC/C=C(/C)O,52 ± 2
C=C(O)CCNCC,66 ± 2
CCN1CCC1(C)O,72 ± 2

---

isomer,energy
CC(=O)C(O)C(F)(F)F,0
C/C(O)=C(\O)C(F)(F)F,52 ± 3
C=C(O)C(O)C(F)(F)F,55 ± 3
C[C@@]1(O)O[C@H]1C(F)(F)F,87 ± 3

---

isomer,energy
O=NOCC(=O)C(O)Cl,0
O=C(C[N+](=O)[O-])C(O)Cl,7 ± 3
O=C(/C=[N+](/[O-])O)C(O)Cl,19 ± 3
O=C(/C=[N+](\[O-])O)C(O)Cl,34 ± 3
C=[N+]([O-])OC(=O)C(O)Cl,47 ± 3

---

isomer,energy
C/C=C(/C)N(C)CCOC=O,0
C=C[C@@]1(C)[C@@H](O)OCCN1C,21 ± 3
C[C@@H]1[C@@H]2CO[C@H](O)[C@@]1(C)N2C,32 ± 3
C[C@H]1O[C@H]2OCCN(C)[C@]21C,43 ± 3
C=CC(C)(C=O)N(C)CCO,74 ± 3
C=CC(=C)C(O)OCCNC,83 ± 3
C=[C-]C1(C)C(O)OCC[NH+]1C,292 ± 3

---

isomer,energy
CC(=O)C(O)C(C)(C)C,0
CC1(C)C[C@@](C)(O)[C@@H]1O,65 ± 2
C/C(O)=C(\O)C(C)(C)C,69 ± 2
CC(C)(C)[C@@H]1O[C@]1(C)O,79 ± 2

---

isomer,energy
COCC(O)C(=O)CS(C)=O,0
COC/C(O)=C(/O)CS(C)=O,11 ± 3
COCC(O)/C(O)=C/S(C)=O,24 ± 3
COCC(O)/C([O-])=C/[S+](C)O,57 ± 3
COCC(O)/C([O-])=C\[S+](C)O,77 ± 3
[CH2-][S+]1CC(O)(C(O)COC)O1,120 ± 3
[CH2-][S+](O)CC(=O)C(O)COC,123 ± 3